[1,5] hydrogen shift, calculated barrier and reaction energy (gas phase, no zero-point energy; closed-shell steps only; ±0.6 kcal/mol)

(barrier, reaction energy; kcal/mol)
C=CC1=C(S)C(C)CO1>>C/C=C1/OCC(C)C1=S  25.6  -2.1
C/C=C\C(=S)C(C)C>>C=C/C=C(\S)C(C)C  26.4  0.9
C=CC(S)C1=CN=CC1>>C=CC(S)C1=CCN=C1  27.6  -1.6
C=CC(S)C1=CN=CC1>>C=C[C@@H](S)[C@@H]1C=CN=C1  31.0  3.4
C/C=C(/O)C(=S)CC>>C=C/C(O)=C(\S)CC  31.7  4.2
C/C=C(\C=S)C(CS)NC>>C=C/C(=C\S)C(CS)NC  32.2  5.2
CCC1C=CC=C1F>>CCC1=CC=CC1F  32.8  1.2
NC1NNC(=C=CO)O1>>NC1N[NH2+]C(=C=C[O-])O1  35.4  33.2
C/C(N)=C\N=C=C=C(F)F>>C=C(N)/C=N\C=C=C(F)F  39.1  5.9
CN/C=C(C)\C(C)=C(/O)CO>>C/N=C/C(C)=C(/C)C(O)CO  41.1  3.4
CC(N)=C=C(O)B1CCC1>>CC([NH3+])=C=C([O-])B1CCC1  41.1  39.6
C=C/C(N)=C\C(O)=C(C)C>>C=C=C(N)/C=C(/O)C(C)C  41.3  17.5
CC1=NC=C(F)N(C)S1>>C=C1N=CC(F)N(C)S1  66.3  8.6
C=C(Cl)/C=C/C>>C=C/C=C(\C)Cl  74.4  -0.2
FC#CC1=C(F)CO1>>FC=C=C1OC=C1F  74.9  -8.3